Calculated barriers (gas phase, electronic energies; relative to separate molecules; closed-shell steps only)

reactant: C/C(Br)=C(/N)F.O=c1[nH]c(F)co1
product: C[C@@](Br)(C(=N)F)[C@]1(O)NC(F)=CO1
barrier: 129 ± 4 kJ/mol

reactant: C/C(Br)=C(/N)F.O=c1[nH]c(F)co1
product: C[C@@](Br)(C(=N)F)[C@H]1OC(=O)N[C@@H]1F
barrier: 133 ± 4 kJ/mol

reactant: C/C(Br)=C(/N)F.O=c1[nH]c(F)co1
product: C[C@@](Br)(C(=N)F)[C@@]1(O)NC(F)=CO1
barrier: 151 ± 4 kJ/mol


reactant: C/C=N/C(C)(O)CN(C)C
product: C=CNC(C)(O)CN(C)C
barrier: 329 ± 3 kJ/mol


reactant: CO.FC[SiH2]Cl
product: CO[SiH2]CCl.F
barrier: 80 ± 2 kJ/mol

reactant: CO.FC[SiH2]Cl
product: CO[SiH](Cl)CF.[H][H]
barrier: 131 ± 2 kJ/mol

reactant: CO.FC[SiH2]Cl
product: CF.CO[SiH2]Cl
barrier: 161 ± 2 kJ/mol


reactant: Cl[SiH2]c1cccs1.S
product: SC1([SiH2]Cl)C=CCS1
barrier: 181 ± 3 kJ/mol

reactant: Cl[SiH2]c1cccs1.S
product: S[C@@H]1C=CS[C@H]1[SiH2]Cl
barrier: 195 ± 2 kJ/mol

reactant: Cl[SiH2]c1cccs1.S
product: S[C@@H]1C=C[C@@H]([SiH2]Cl)S1
barrier: 200 ± 3 kJ/mol

reactant: Cl[SiH2]c1cccs1.S
product: SC1C=C([SiH2]Cl)SC1
barrier: 205 ± 3 kJ/mol

reactant: Cl[SiH2]c1cccs1.S
product: S[SiH](Cl)c1cccs1.[H][H]
barrier: 206 ± 2 kJ/mol

reactant: Cl[SiH2]c1cccs1.S
product: SC1([SiH2]Cl)CC=CS1
barrier: 216 ± 2 kJ/mol

reactant: Cl[SiH2]c1cccs1.S
product: SC1CC=C([SiH2]Cl)S1
barrier: 224 ± 2 kJ/mol